Lowest calculated barriers found (gas phase, no zero-point energy; reactants and products apart; closed-shell steps only; ±0.8 kcal/mol)

Reactant: C1=C2NC(NS2)PN1
Product: SNC1N=C=CNP1
Barrier: 58.0 kcal/mol
Reaction energy: 15.8 kcal/mol

Reactant: CN1CC=C(N)C1O
Product: CNC/C=C(/N)C=O
Barrier: 36.9 kcal/mol
Reaction energy: 9.5 kcal/mol

Reactant: CN1CC=C(N)C1O
Product: Cn1ccc(N)c1.O
Barrier: 53.3 kcal/mol
Reaction energy: -2.5 kcal/mol

Reactant: CN1CC=C(N)C1O
Product: CN1CC[C@]2(N)O[C@H]12
Barrier: 56.0 kcal/mol
Reaction energy: 10.8 kcal/mol

Reactant: CN1CC=C(N)C1O
Product: CN1CCC(=N)C1O
Barrier: 75.1 kcal/mol
Reaction energy: -0.7 kcal/mol

Reactant: CN1CC=C(N)C1O
Product: C=C[C@H](N)[C@H](O)N=C
Barrier: 76.7 kcal/mol
Reaction energy: 14.4 kcal/mol

Reactant: CN1CC=C(N)C1O
Product: CN(C=O)C/C=C/N
Barrier: 77.7 kcal/mol
Reaction energy: -4.1 kcal/mol

Reactant: CC(=O)OCC(O)[Si](C)(C)C
Product: C=C(O)[Si](C)(C)C.CC(=O)O
Barrier: 48.1 kcal/mol
Reaction energy: 8.8 kcal/mol

Reactant: CC(=O)OCC(O)[Si](C)(C)C
Product: CC(=O)OC(O)C[Si](C)(C)C
Barrier: 61.1 kcal/mol
Reaction energy: -9.7 kcal/mol

Reactant: CC(=O)OCC(O)[Si](C)(C)C
Product: C.C[Si](C)(C)C1COC(=O)O1
Barrier: 86.7 kcal/mol
Reaction energy: 2.8 kcal/mol

Reactant: CC(=O)OCC(O)[Si](C)(C)C
Product: C[C]O.C[Si](C)(C)C(O)C=O
Barrier: 106.0 kcal/mol
Reaction energy: 77.8 kcal/mol

Reactant: CC(=O)OCC(O)[Si](C)(C)C
Product: COC(C)=O.C[Si](C)(C)C=O
Barrier: 115.0 kcal/mol
Reaction energy: 21.5 kcal/mol

Reactant: C=C(C)OC#N.Cc1coc(O)c1
Product: CC1=C[C@]2(O)C[C@](C)(OC#N)[C@H]1O2
Barrier: 22.2 kcal/mol
Reaction energy: -21.1 kcal/mol

Reactant: C=C(C)OC#N.Cc1coc(O)c1
Product: C=C(C)OC(=N)C1OC(O)=CC1=C
Barrier: 32.6 kcal/mol
Reaction energy: -15.7 kcal/mol

Reactant: C=C(C)OC#N.Cc1coc(O)c1
Product: C=C1C=C(O)O[C@H]1C[C@H](C)OC#N
Barrier: 39.3 kcal/mol
Reaction energy: -16.7 kcal/mol

Reactant: C=C(C)OC#N.Cc1coc(O)c1
Product: C=C(C[C@H]1OC(O)=C[C@@H]1C)OC#N
Barrier: 41.5 kcal/mol
Reaction energy: -8.8 kcal/mol

Reactant: C=C(C)OC#N.Cc1coc(O)c1
Product: CC1=CC(O)(/C=C(\C)OC#N)OC1
Barrier: 63.3 kcal/mol
Reaction energy: -7.8 kcal/mol